C/N=C/CCl with 5 partners: lowest calculated barriers found (electronic energies, gas phase; relative to separate molecules; from a machine-learned potential, ±0.5 kcal/mol)

| partner | products | barrier (kcal/mol) | reaction energy (kcal/mol) |
|---|---|---|---|
| formic acid | CNC(CCl)OC=O | 9.8 | -12.9 |
| furan | CN1[C@H]2C=C[C@H](O2)[C@@H]1CCl | 25.6 | -4.1 |
| hydroxyborane | BOC(CCl)NC | 31.1 | -13.2 |
| hydrogen cyanide | C=NC(C=N)CCl | 36.2 | -6.7 |
| phosphine | CNC(P)CCl | 37.6 | -16.9 |